Calculated start, saddle point and product (gas phase, no zero-point energy; from a machine-learned potential, ±0.3 kcal/mol)

C/C=C/C=O.C[O-] → CC=C=C[O-].CO (hydrogen transfer between molecules)

Start (Å)
C 0.43 -1.10 0.96
C 1.15 -0.16 0.32
C 2.58 -0.35 0.05
O 3.26 -1.30 0.39
C -1.02 -0.92 1.23
H 0.93 -2.01 1.28
H 0.63 0.76 -0.01
H 3.05 0.47 -0.53
H -1.34 0.05 0.84
H -1.60 -1.73 0.78
H -1.22 -0.97 2.31
C -1.39 1.43 -1.47
O -0.86 1.89 -0.31
H -2.49 1.57 -1.58
H -0.96 1.90 -2.39
H -1.23 0.33 -1.64

Saddle point (Å), 5.0 kcal/mol above the start
C 0.22 -1.27 0.89
C 0.91 -0.24 0.38
C 2.31 -0.43 0.06
O 3.21 -0.79 0.81
C -1.23 -1.18 1.27
H 0.70 -2.23 1.06
H 0.31 0.93 0.07
H 2.58 -0.14 -0.98
H -1.62 -0.19 1.04
H -1.83 -1.93 0.73
H -1.38 -1.38 2.33
C -0.86 1.75 -1.50
O -0.32 1.97 -0.25
H -1.90 2.10 -1.59
H -0.30 2.24 -2.32
H -0.88 0.67 -1.76

Product (Å), -0.3 kcal/mol from the start
C 0.24 -1.39 0.76
C 1.05 -0.39 0.40
C 2.41 -0.46 0.03
O 3.42 -0.36 0.74
C -1.21 -1.22 1.12
H 0.61 -2.42 0.83
H 0.20 1.29 0.18
H 2.57 -0.50 -1.08
H -1.50 -0.17 1.05
H -1.86 -1.80 0.45
H -1.41 -1.56 2.14
C -0.93 1.76 -1.32
O -0.42 2.04 -0.05
H -1.93 2.19 -1.41
H -0.31 2.17 -2.12
H -1.01 0.68 -1.49

Changing bonds at start, saddle and product (Å; atoms numbered as listed): C2–H7 1.10, 1.34, 1.89; H7–O13 1.90, 1.26, 1.00